Lowest calculated barriers found (electronic energies, gas phase; products apart; ±0.8 kcal/mol)

Start: C=N[C@@]1(F)CC(=O)[C@@H]1C

| product | reaction energy (kcal/mol) | barrier (kcal/mol) | kind |
|---|---|---|---|
| C/C=C1\CC(F)=NCO1 | -8.1 | 43.9 | [3,3] sigmatropic shift |
| C=CC(=O)C/C(F)=N/C | -5.2 | 53.0 |  |

Start: CO[C@@]1([C@H](C)S)OCC=C1F

| product | reaction energy (kcal/mol) | barrier (kcal/mol) | kind |
|---|---|---|---|
| C=O.CC(S)C1=C(F)CCO1 | 18.3 | 53.3 | loss of formaldehyde |
| CC(S)c1occc1F.CO | 7.7 | 65.8 | loss of methanol |
| CO/C(=C(\F)CC=O)C(C)S | 6.9 | 68.8 |  |
| C=CS.COC1=C(F)CCO1 | 34.5 | 69.7 |  |
| CO[C@@]12OCC[C@]1(F)S[C@H]2C | -9.4 | 70.4 |  |
| COC(/C(F)=C\CO)=C(\C)S | 14.6 | 76.9 |  |
| CC=S.CO[C]/C(F)=C\CO | 82.9 | 81.4 |  |
| CC=S.COC1OCC=C1F | 26.8 | 84.2 |  |